Reactions found by calculation (gas phase, electronic energies; from a machine-learned potential, ±0.6 kcal/mol)

N[C@H:4]1[C@@H:1]2[C@H:2]([N+](=O)[O-])[C@H:3]21 → N/[CH:4]=[CH:1]\[CH:3]=[CH:2]/[N+](=O)[O-] (rearrangement): broken C1–C2, C3–C4; activation energy 49.1 kcal/mol; ΔE = -31.1 kcal/mol